Easiest reactions found, calculated (electronic energies, gas phase; products apart)

**C=NO/C(C)=C(\C)CC**

| product | barrier (kJ/mol) | reaction energy (kJ/mol) |
|---|---|---|
| C=NC(C)(CC)C(C)=O | 105 ± 9 | -170 ± 3 |

**CC1CC12C=C[CH+]C=C2**

| product | barrier (kJ/mol) | reaction energy (kJ/mol) |
|---|---|---|
| C[CH+]Cc1ccccc1 | 82 ± 2 | 73 ± 2 |
| CC[CH+]c1ccccc1 | 141 ± 2 | -22 ± 2 |
| C1=CC2CCCC2=C[CH+]1 | 151 ± 2 | -23 ± 2 |
| C=C1[CH+]C=C[C@@H]2[C@@H](C)[C@H]12 | 186 ± 2 | 74 ± 2 |
| C=C1C=CCC=C[C+]1C | 372 ± 2 | 101 ± 2 |
| [CH2+][C@@]12CC=C[C@H]3C[C@@H]1[C@H]32 | 395 ± 2 | 214 ± 2 |

**N#CO[C@@H]1CC(Br)=N[C@@H]1F**

| product | barrier (kJ/mol) | reaction energy (kJ/mol) |
|---|---|---|
| FC1C=CC(Br)=N1.N=C=O | 149 ± 3 | -43 ± 3 |

**CCC1=CN=C(CO)C1**

| product | barrier (kJ/mol) | reaction energy (kJ/mol) |
|---|---|---|
| CCC1=CC(CO)N=C1 | 124 ± 3 | 2 ± 3 |
| CCC1C=NC(CO)=C1 | 139 ± 3 | 18 ± 3 |
| CC[C@@H]1C=N[C@]2(CO2)C1 | 305 ± 3 | 65 ± 3 |
| OCC1CC2(C=N1)CC2 | 318 ± 3 | 51 ± 3 |
| CCC1C=N/C(=C/O)C1 | 320 ± 3 | 7 ± 3 |
| C=C1CC(O)(CC)C=N1 | 342 ± 9 | 9 ± 3 |